Calculated reactions (gas phase, no zero-point energy; relative to separate molecules)

product, barrier (kcal/mol)

O=C1C[C@@H](Cl)O[C@]1(O)F
F.O=C1CC(Cl)OC1=O	37.0 ± 0.6  (loss of hydrogen fluoride)
O=C1O[C@H](Cl)C[C@@]1(O)F	42.3 ± 0.6
O[C@]12C[C@@H](Cl)O[C@@]1(F)O2	43.8 ± 0.6
C=COC(O)(F)C(=O)Cl	44.6 ± 0.7
O=C(F)C(=O)CC(O)Cl	47.5 ± 0.6
Cl.O=C1C=COC1(O)F	47.5 ± 0.6  (loss of hydrogen chloride)
OC1=C[C@@H](Cl)O[C@]1(O)F	78.8 ± 0.6  ([1,3] hydrogen shift)

* * *

C=C1OC=C=CO1
C#CC=O.C=C=O	21.6 ± 0.3  (retro-[4+2] cycloaddition)

* * *

N=C1NC=C1F.ON=C=C1CC1
NC1(C(N=O)=C2CC2)NC=C1F	27.2 ± 0.8  (addition)
N=C1N=CC1(F)N(O)C=C1CC1	35.2 ± 0.8  (addition)
N=C1NCC1(F)ON=C=C1CC1	57.1 ± 0.8  (addition)

* * *

C=C(C#N)C#N.C=C1[SiH2]C1F
N#CC1(C#N)C[C@@]12C[SiH2][C@@H]2F	20.0 ± 0.8
C=C1[C@@H](F)[Si@@H]1N=C=C(C)C#N	35.5 ± 0.8  (addition)
C=C(C#N)C(=N)CC1=[SiH]C1F	48.0 ± 0.8  (addition)